Calculated start, saddle point and product (gas phase, no zero-point energy; from a machine-learned potential, ±3 kJ/mol)

CO/C=C/N(C)CC=O → COC/C=[N+](C)\C=C/[O-] ([1,4] hydrogen shift)

Reactant (Å):
C 0.2 1.0 -1.0
C -0.6 0.2 -0.2
N -0.2 -0.3 1.0
C -0.6 -1.7 1.3
C 1.0 0.0 1.6
O -0.1 1.6 -2.1
C -1.4 1.4 -2.6
C 2.3 -0.6 1.0
O 2.3 -1.5 0.1
H 1.2 1.3 -0.7
H -1.6 -0.1 -0.6
H -1.7 -1.8 1.0
H -0.5 -1.9 2.3
H -0.1 -2.4 0.7
H 1.0 -0.2 2.7
H 1.2 1.1 1.5
H -1.6 1.9 -3.5
H -1.6 0.3 -2.8
H -2.2 1.7 -1.9
H 3.2 -0.3 1.4

Transition state (Å), 166 kJ/mol above it:
C 0.4 0.7 -1.0
C -0.3 -0.4 -0.6
N 0.0 -0.8 0.6
C -0.8 -1.8 1.3
C 1.0 -0.1 1.3
O -0.1 1.6 -2.0
C -1.5 1.7 -2.0
C 2.4 -0.3 0.9
O 2.8 -0.8 -0.2
H 1.5 0.6 -1.2
H -1.2 -0.8 -1.0
H -1.8 -1.9 0.9
H -0.9 -1.5 2.4
H -0.3 -2.8 1.3
H 0.9 -0.1 2.3
H 0.8 1.0 0.4
H -1.8 2.6 -2.5
H -2.1 0.9 -2.4
H -1.9 1.8 -0.9
H 3.1 0.1 1.6

Product (Å), at 41 kJ/mol:
C 0.6 0.7 -1.2
C -0.1 -0.5 -0.7
N -0.0 -0.9 0.6
C -1.0 -2.0 1.0
C 0.9 -0.5 1.5
O -0.3 1.4 -2.1
C -1.4 2.0 -1.5
C 2.2 -0.3 1.2
O 2.7 -0.4 0.0
H 1.5 0.5 -1.7
H -0.7 -1.0 -1.4
H -1.7 -2.1 0.2
H -1.4 -1.7 1.9
H -0.4 -2.9 1.1
H 0.6 -0.6 2.5
H 0.8 1.4 -0.3
H -1.9 2.5 -2.3
H -2.0 1.3 -1.0
H -1.0 2.8 -0.8
H 2.9 -0.1 2.0

Changing bonds at start, saddle and product (Å; atoms numbered as listed): C5-H16 1.09, 1.48, 2.59; C1-H16 2.68, 1.47, 1.10


C#CC(=O)N(C)C(C)NC → C=C=C([O-])[N+](=C)C(C)NC ([1,5] hydrogen shift)

Reactant (Å):
C -2.6 1.5 -2.6
C -1.7 0.8 -2.1
C -0.6 -0.0 -1.6
O -0.3 -1.0 -2.2
N -0.2 0.3 -0.4
C -0.5 1.5 0.3
C 0.9 -0.5 0.2
C 2.2 0.3 0.2
N 0.6 -0.8 1.5
C -0.5 -1.8 1.6
H -3.3 2.1 -3.1
H -1.6 1.7 0.2
H -0.3 1.4 1.3
H -0.0 2.4 -0.1
H 1.0 -1.4 -0.5
H 2.5 0.6 -0.9
H 3.0 -0.3 0.6
H 2.2 1.2 0.8
H 1.4 -1.1 2.0
H -1.4 -1.5 1.2
H -0.2 -2.8 1.1
H -0.7 -2.1 2.7

Transition state (Å), 229 kJ/mol above it:
C -2.3 1.1 -1.4
C -1.5 0.5 -2.2
C -0.2 0.1 -1.9
O 0.5 -0.7 -2.5
N 0.3 0.6 -0.6
C -0.2 1.6 0.0
C 1.0 -0.5 0.2
C 2.4 0.0 0.5
N 0.3 -0.7 1.4
C -0.9 -1.5 1.2
H -3.3 1.6 -1.6
H -1.9 1.3 -0.3
H -0.1 1.6 1.1
H -0.4 2.6 -0.5
H 1.0 -1.3 -0.5
H 2.9 0.2 -0.5
H 2.9 -0.8 1.0
H 2.4 0.9 1.1
H 0.9 -1.1 2.1
H -1.6 -1.0 0.6
H -0.7 -2.5 0.8
H -1.4 -1.7 2.2

Product (Å), at 166 kJ/mol:
C -2.7 0.6 -2.4
C -1.4 0.7 -2.2
C -0.2 0.2 -1.8
O 0.7 -0.4 -2.4
N 0.2 0.6 -0.4
C -0.2 1.7 0.2
C 0.9 -0.4 0.4
C 2.4 -0.2 0.1
N 0.6 -0.4 1.7
C -0.6 -1.1 2.1
H -3.3 1.4 -2.7
H -3.2 -0.3 -2.1
H -0.0 1.8 1.2
H -0.7 2.4 -0.5
H 0.7 -1.4 -0.1
H 2.6 -0.1 -0.9
H 3.0 -1.0 0.6
H 2.7 0.8 0.6
H 1.4 -0.7 2.3
H -1.5 -0.6 1.6
H -0.6 -2.1 1.7
H -0.8 -1.1 3.1

Bond lengths, start to saddle to product (Å; atoms in order): C6-H12 1.09, 1.70, 4.29; C1-H12 2.98, 1.18, 1.09